Addition: 10 computed examples (electronic energies, gas phase; relative to the pair in contact; closed-shell steps only)

(barrier, reaction energy; kcal/mol)
- CC1=CC(=O)C=CC1=O.C[S-] → CSC1C=C([O-])C(C)=CC1=O: 4.7 ± 0.8, 1.4 ± 0.8
- NC1=CC(=O)C=CC1=O.[F-] → NC1=CC(=O)C(F)C=C1[O-]: 5.6 ± 0.7, -12.5 ± 0.7
- N#CCC1=CC(=O)C=CC1=O.[N-]=[N+]=[N-] → N#CCC1=C([O-])C=CC(=O)C1N=[N+]=[N-]: 14.2 ± 1.0, 10.9 ± 1.0
- C=C(C)C1=CC(=O)C=CC1=O.C[S-] → CSC/C(C)=C1\C=C([O-])C=CC1=O: 21.2 ± 2.2, -7.4 ± 0.9
- CO.[C-]#CCC=O → CO/C=[C-]/CC=O: 28.6 ± 0.3, 3.6 ± 0.3
- C=C[O-].NCC1=CC(=O)C=CC1=O → NCC1=C([O-])C=CC(=O)C1/C=C\O: 49.7 ± 0.9, -23.1 ± 0.9
- CCC1=CC(=O)C=CC1=O.C[S-] → CCc1cc(OSC)ccc1[O-]: 52.7 ± 2.2, 6.8 ± 0.8
- C=C[O-].O=C1C=CC(=O)C(C(F)(F)F)=C1 → O=C1C(C(F)(F)F)=CC([O-])=CC1/C=C\O: 62.2 ± 1.1, -9.1 ± 1.1
- O=C1C=CC(=O)C=C1.[Cl-] → O=C1C=[C-]C(O)(Cl)C=C1: 63.9 ± 0.6, 50.6 ± 0.6
- O=C1C=CC(=O)C=C1.[Cl-] → O=C1C=[C-]C(O)=CC1Cl: 65.1 ± 0.6, 50.5 ± 0.6